Computed barriers and reaction energies (gas phase, no zero-point energy; products apart; machine-learned potential, ±0.7 kcal/mol)

C=CO[C@@H](C)C[C@@H:1]1C=[C:2]1N>>C=COC(C)C/[CH:1]=C/[C:2]N
broken C1–C2
reaction energy 3.6 kcal/mol, activation energy 38.5 kcal/mol

C[C@H:3]([O:2]C=[CH2:1])[CH2:4][C@@H]1C=C1N>>C([CH3:1])=[O:2].C/[CH:3]=[CH:4]/C1C=C1N
broken O2–C3, C4–H5; formed C1–H5
reaction energy 7.0 kcal/mol, activation energy 49.4 kcal/mol

C=CO[C@@H](C)C[C@@H:1]1C=[C:2]1[NH2:3]>>C=COC(C)C[CH2:1]C=[C:2]=[NH:3]
broken C1–C2, N3–H4; formed C1–H4
reaction energy -23.3 kcal/mol, activation energy 76.3 kcal/mol

C=CO[C@@H](C)[CH2:1][C@@H:2]1C=C1[NH2:3]>>C1=[CH:2]C1=[NH:3].C=COC(C)[CH3:1]
broken C1–C2, N3–H4; formed C1–H4
reaction energy 24.0 kcal/mol, activation energy 86.0 kcal/mol